Reactions found by calculation (gas phase, no zero-point energy; products apart; closed-shell steps only; machine-learned potential)

N[NH:2]C=[CH2:1]>>N/[N:2]=C/[CH3:1]
broken N2–H3; formed C1–H3
activation energy 249 ± 1 kJ/mol, energy change -37 ± 1 kJ/mol

C(N[NH2:2])=[CH2:1]>>C(=[NH+]\[NH-:2])/[CH3:1]
broken N2–H3; formed C1–H3
activation energy 312 ± 1 kJ/mol, energy change 61 ± 1 kJ/mol

C=[CH:1][NH:2][NH2:3]>>C=[C:1]=[NH:2].[NH3:3]
broken C1–H4, N2–N3; formed N3–H4
activation energy 335 ± 1 kJ/mol, energy change -12 ± 1 kJ/mol

---

C[BH2-:2]/[O+]=C\C#[CH:1]>>C[BH:2]OC=C=[CH2:1]
broken B2–H3; formed C1–H3
activation energy 61 ± 2 kJ/mol, energy change -207 ± 2 kJ/mol

---

N#CC1=C(N)[CH:1](F)[O:2]1>>N#CC(/C(N)=[CH:1]/F)=[O:2]
broken C1–O2
activation energy 109 ± 2 kJ/mol, energy change -99 ± 2 kJ/mol

N#C[C:1]1=[C:2](N)[CH:3](F)[O:4]1>>F[CH:3]=[O:4].N#C[C:1]#[C:2]N
broken C1–O4, C2–C3
activation energy 234 ± 3 kJ/mol, energy change 7 ± 2 kJ/mol

FC1OC(C#[N:1])=C1[NH2:2]>>FC1OC(=C=[NH:1])C1=[NH:2]
broken N2–H3; formed N1–H3
activation energy 239 ± 2 kJ/mol, energy change 93 ± 2 kJ/mol

N#C[C:1]1=C(N)[CH:2]([F:3])O1>>N#C[C:1]1([F:3])O[CH:2]=C1N
broken C2–F3; formed C1–F3
activation energy 356 ± 3 kJ/mol, energy change 32 ± 2 kJ/mol

N#CC1=[C:1]([NH2:2])[CH:3](F)O1>>N#CC(O[CH2:3]F)=[C:1]=[NH:2]
broken C1–C3, N2–H4; formed C3–H4
activation energy 416 ± 2 kJ/mol, energy change 36 ± 2 kJ/mol